Easiest reactions found, calculated (gas phase, no zero-point energy; products apart; closed-shell steps only)

C[C@@H]1[C@H]2CC[C@]1(O)CC2
→ CCC1CCC(=O)CC1: barrier 78 ± 1 kcal/mol; energy change -5 ± 1 kcal/mol
→ CC[C@@H]1CCC(=O)[C@@H]1C: barrier 80 ± 1 kcal/mol; energy change -2 ± 1 kcal/mol
→ CC[C@H]1CCC(=O)[C@@H]1C: barrier 80 ± 1 kcal/mol; energy change -4 ± 1 kcal/mol
→ CC[C@@]1(O)CC=C[C@H]1C: barrier 84 ± 2 kcal/mol; energy change 10 ± 1 kcal/mol
→ C[C@H]1C2=CC[C@H]1CC2.O: barrier 93 ± 1 kcal/mol; energy change 68 ± 1 kcal/mol
→ CCC1(O)CC=CCC1: barrier 119 ± 1 kcal/mol; energy change 6 ± 1 kcal/mol

CC1(S)CSCS1
→ CC(=S)CSCS: barrier 42 ± 1 kcal/mol; energy change 15 ± 1 kcal/mol
→ C=C1CSCS1.S: barrier 56 ± 1 kcal/mol; energy change 20 ± 1 kcal/mol
→ C/C(S)=C/SCS: barrier 58 ± 1 kcal/mol; energy change 16 ± 1 kcal/mol
→ CC1=CSCS1.S: barrier 61 ± 2 kcal/mol; energy change 17 ± 1 kcal/mol
→ C=C(S)CSCS: barrier 65 ± 2 kcal/mol; energy change 18 ± 1 kcal/mol
→ [CH2-][SH+]CSC(C)=S: barrier 73 ± 1 kcal/mol; energy change 64 ± 1 kcal/mol
→ CSCSC(C)=S: barrier 80 ± 1 kcal/mol; energy change 8 ± 1 kcal/mol
→ C[C@@H]1SCS[C@@H]1S: barrier 84 ± 1 kcal/mol; energy change 1 ± 1 kcal/mol

S=C1OCC2=CC1(Cl)CC2
→ C=C1C=C(Cl)CC1.O=C=S: barrier 8 ± 1 kcal/mol; energy change -61 ± 1 kcal/mol
→ S=C1OC[C@@]23CC[C@@]12[C@@H]3Cl: barrier 59 ± 1 kcal/mol; energy change -16 ± 1 kcal/mol